Hydrogen shift, carried by another molecule, calculated (gas phase, electronic energies; reactants and products apart; from a machine-learned potential, ±0.7 kcal/mol)

reaction energy, barrier in kcal/mol
CCONON.CPOC#CO>>CCONON.CPOC=C=O  -30  13
C=CCc1ccc[nH]1.CNC>>C=CCC1=NCC=C1.CNC  13  30
C#Cc1ccc[nH]1.NN>>C=C=C1C=CC=N1.NN  13  34
CC(=O)O.FC(F)(F)Oc1ccc[nH]1>>CC(=O)O.FC(F)(F)OC1C=CC=N1  16  39
CCO.Fc1ccc[nH]1>>CCO.FC1=NCC=C1  5  40
Brc1ccc[nH]1.CO>>BrC1C=CC=N1.CO  14  44
c1c[nH]c(C2CC2)c1.c1c[nH]cn1>>C1=NCN=C1.c1c[nH]c(C2CC2)c1  17  53
c1c[nH]cn1.c1cc[nH]c1>>C1=NCN=C1.c1cc[nH]c1  17  54